Calculated reactions, lowest barriers found (electronic energies, gas phase; products apart; ±3 kJ/mol)

reaction, barrier, reaction energy (kJ/mol)
BCOC#CC(F)=C(C)C -> B/C(C(F)=C(C)C)=C1\CO1 | 49 | -89
BCOC#CC(F)=C(C)C -> B=C.CC(C)=C(F)C=C=O | 159 | -18
BCOC#CC(F)=C(C)C -> CC(C)=C(F)C1=COCB1 | 175 | -269
CNC(O)(O)C(=O)Cl -> CN.O=C(O)C(=O)Cl | 141 | 37
CNC(O)(O)C(=O)Cl -> CNC(=O)C(=O)Cl.O | 147 | -16